Computed reactions, easiest found (electronic energies, gas phase; reactants and products apart; closed-shell steps only; machine-learned potential)

From CC1=C(F)CC(C=O)=C1

| product | barrier (kcal/mol) | reaction energy (kcal/mol) | kind |
|---|---|---|---|
| CC1=CC(C=O)C=C1F | 34.7 ± 0.6 | 5.3 ± 0.6 | [1,5] hydrogen shift |
| CC1=CC(C=O)=CC1F | 36.8 ± 0.6 | 6.8 ± 0.6 | [1,5] hydrogen shift |
| CC1=CC2=COC1(F)C2 | 78.6 ± 0.7 | 74.6 ± 0.7 | ring closure (ring of 5) |

From CC1N=CSN1.N[C@@H]1CS[C@H]1O

| product | barrier (kcal/mol) | reaction energy (kcal/mol) | kind |
|---|---|---|---|
| C[C@@H]1NS[C@@H](N[C@@H]2CS[C@H]2O)N1 | 43.8 ± 0.8 | -8.4 ± 0.8 | addition |

From C/N=C1/OCC12C/C2=C\NNC

| product | barrier (kcal/mol) | reaction energy (kcal/mol) | kind |
|---|---|---|---|
| C/N=C1/OCC12C=C2C=N.CN | 62.2 ± 0.9 | 9.2 ± 0.8 | loss of methylamine |

From CC(=N)/C(=C(\C)Cl)C(C)N

| product | barrier (kcal/mol) | reaction energy (kcal/mol) | kind |
|---|---|---|---|
| C=C(Cl)/C(=C(/C)N)C(C)N | 30.7 ± 0.7 | 3.6 ± 0.7 | [1,5] hydrogen shift |
| C=C=C(C(C)=N)C(C)N.Cl | 64.4 ± 0.7 | 27.6 ± 0.7 | loss of hydrogen chloride |
| C=C(Cl)/C(=C\C)C(C)=N.N | 71.3 ± 0.7 | 16.2 ± 0.7 | loss of ammonia |
| C.C/C(Cl)=C(\C#N)C(C)N | 99.9 ± 0.8 | 1.2 ± 0.7 | loss of methane |

From CC#C/C(CP)=N/PC

| product | barrier (kcal/mol) | reaction energy (kcal/mol) | kind |
|---|---|---|---|
| C=C(C#CC)/N=P/C.P | 50.3 ± 0.7 | 25.4 ± 0.6 |  |
| C=P.CC=C=C=NPC | 51.4 ± 0.7 | 34.5 ± 0.6 |  |
| C=C=C=C(CP)NPC | 59.0 ± 0.7 | 10.2 ± 0.6 | [1,5] hydrogen shift |
| CC#CC1(NPC)CP1 | 64.6 ± 2.1 | 3.7 ± 0.6 |  |

From C=C1C=C(C(=N)CS)O1

| product | barrier (kcal/mol) | reaction energy (kcal/mol) | kind |
|---|---|---|---|
| C=C=CC(=O)C(=N)CS | 30.1 ± 0.6 | -14.8 ± 0.7 | ring opening |
| C=C1CC2(O1)SCC2=N | 44.2 ± 2.1 | -11.8 ± 0.6 |  |